Reactions found by calculation (gas phase, no zero-point energy; reactants and products apart; closed-shell steps only)

reactant: C[C:1]1=C[CH2:2][CH2:3][NH:4]CC1=O
product: C[CH:1](C=[CH2:2])C(=O)C[N:4]=[CH2:3]
bonds: broken C2–C3, N4–H5; formed C1–H5
barrier: 234 ± 3 kJ/mol
reaction energy: 75 ± 3 kJ/mol

reactant: CC1=CCC[NH:1]C[C:2]1=[O:3]
product: CC1=CCC[N:1]2C[C:2]12[OH:3]
bonds: broken N1–H4; formed N1–C2, O3–H4
barrier: 244 ± 3 kJ/mol
reaction energy: 69 ± 3 kJ/mol

reactant: CC1=CC[CH2:1][NH:2][CH2:3]C1=[O:4]
product: C/C(=C/C[CH:1]=[NH:2])C(=[CH2:3])[OH:4]
bonds: broken C1–H5, N2–C3; formed O4–H5
barrier: 284 ± 3 kJ/mol
reaction energy: 71 ± 3 kJ/mol

* * *

reactant: CCC=[C:1]=C(C)[C:2](C)(C)[O:3][NH2:4]
product: CC/C=[CH:1]/C(C)=[C:2](C)C.[O:3]=[NH:4]
bonds: broken C2–O3, N4–H5; formed C1–H5
barrier: 171 ± 3 kJ/mol
reaction energy: 60 ± 9 kJ/mol

* * *

reactant: S=NN1[CH2:1][C@H:2]2[O:3][C@@H:4]12
product: S=N[N+](=[CH2:1])/[CH:4]=[CH:2]/[O-:3]
bonds: broken C1–C2, O3–C4
barrier: 162 ± 9 kJ/mol
reaction energy: 39 ± 9 kJ/mol

reactant: S=NN1C[C@H:1]2[O:2][C@@H:3]12
product: S=NN1C[C:1](=[O:2])[CH2:3]1
bonds: broken C1–H4, O2–C3; formed C3–H4
barrier: 162 ± 9 kJ/mol
reaction energy: -123 ± 2 kJ/mol

reactant: S=N[N:1]1[CH2:2][C@H:3]2[O:4][C@@H:5]12
product: [CH2:2]=[CH:3][CH:5]=[O:4].[S-][N+]#[N:1]
bonds: broken N1–C2, N1–C5, C3–O4
barrier: 188 ± 3 kJ/mol
reaction energy: -223 ± 2 kJ/mol

reactant: N(=[S:1])[N:2]1[C@@H]2O[C@@H]2[CH2:3]1
product: N1=[N:2][C@@H]2O[C@@H]2[CH2:3][S:1]1
bonds: broken N2–C3; formed S1–C3
barrier: 203 ± 9 kJ/mol
reaction energy: -115 ± 2 kJ/mol

reactant: S=NN1[C@H]2[C@@H:2]([CH2:1]1)[O:3]2
product: S=NN1C([OH:3])[CH:2]=[CH:1]1
bonds: broken C1–H4, C2–O3; formed O3–H4
barrier: 297 ± 2 kJ/mol
reaction energy: -66 ± 2 kJ/mol

* * *

reactant: C[C@H]1[C@@](C)([NH:2]C(=O)O)[N:1]1C
product: CC1C(C)(/[N:2]=C(\[O-])O)[NH+:1]1C
bonds: broken N2–H3; formed N1–H3
barrier: 177 ± 3 kJ/mol
reaction energy: 112 ± 3 kJ/mol

reactant: C[C@@H]1N(C)[C@]1(C)[NH:1][C:2](=O)[OH:3]
product: C[C@@H]1N(C)[C@]1(C)[N:1]=[C:2]=O.[OH2:3]
bonds: broken N1–H4, C2–O3; formed O3–H4
barrier: 250 ± 3 kJ/mol
reaction energy: 98 ± 3 kJ/mol

* * *

reactant: CN(C(=O)CN)[CH:2]([NH:1]C)[CH3:3]
product: CN(C(=O)CN)[CH:2]=[CH2:3].C[NH2:1]
bonds: broken N1–C2, C3–H4; formed N1–H4
barrier: 294 ± 3 kJ/mol
reaction energy: 74 ± 3 kJ/mol

reactant: CNC(C)[N:1](C)C(=O)[CH2:2]N
product: CNC(C)[NH+:1](C)/C([O-])=[CH:2]\N
bonds: broken C2–H3; formed N1–H3
barrier: 335 ± 3 kJ/mol
reaction energy: 136 ± 3 kJ/mol

reactant: CN(C(=O)CN)[CH:2]([NH:1]C)[CH3:3]
product: CN(C(=O)CN)/[CH:2]=[N:1]/C.[CH4:3]
bonds: broken N1–H4, C2–C3; formed C3–H4
barrier: 430 ± 3 kJ/mol
reaction energy: 29 ± 3 kJ/mol

reactant: CNC(C)N([CH3:1])[C:2](=O)[CH2:3]N
product: CNC(C)N1[CH2:1][C:2]1=O.N[CH3:3]
bonds: broken C1–H4, C2–C3; formed C1–C2, C3–H4
barrier: 432 ± 9 kJ/mol
reaction energy: 210 ± 3 kJ/mol

* * *

reactant: CN(C(=O)C(N)=[CH2:1])[CH3:2]
product: C[N+](/C([O-])=C(/N)[CH3:1])=[CH2:2]
bonds: broken C2–H3; formed C1–H3
barrier: 212 ± 3 kJ/mol
reaction energy: 160 ± 9 kJ/mol

reactant: C=C([NH2:1])[C:2](N(C)C)=[O:3]
product: C=C1[NH:1][C:2]1(N(C)C)[OH:3]
bonds: broken N1–H4; formed N1–C2, O3–H4
barrier: 239 ± 2 kJ/mol
reaction energy: 204 ± 2 kJ/mol

reactant: C=C(N)C(=[O:1])[N:2](C)[CH3:3]
product: C=C(N)/C([O:1][CH3:3])=[N:2]\C
bonds: broken N2–C3; formed O1–C3
barrier: 301 ± 2 kJ/mol
reaction energy: 78 ± 2 kJ/mol

reactant: CN(C)[C:3]([C:2](N)=[CH2:1])=[O:4]
product: CN(C)[C@@:3]12[CH2:1][C@:2]1(N)[O:4]2
bonds: formed C1–C3, C2–O4
barrier: 341 ± 2 kJ/mol
reaction energy: 315 ± 2 kJ/mol

reactant: C=C(N)C(N(C)[CH3:2])=[O:1]
product: C=C(N)[C-]([N+](C)=[CH2:2])[OH:1]
bonds: broken C2–H3; formed O1–H3
barrier: 385 ± 9 kJ/mol
reaction energy: 225 ± 2 kJ/mol

* * *

reactant: C[C@H](S)[C@H:1]1C(=[S:2])[C@H](Br)[C@H:3]1[CH3:4]
product: C[C@H](S)/[CH:1]=C(/[C@H](Br)[CH:3]=[CH2:4])[SH:2]
bonds: broken C1–C3, C4–H5; formed S2–H5
barrier: 185 ± 3 kJ/mol
reaction energy: 7 ± 3 kJ/mol

reactant: C[C@H](S)[C@H:1]1[C:2](=S)[C@H:3](Br)[C@H:4]1C
product: CC(S)/[CH:1]=[CH:4]\C.S=[C:2]=[CH:3]Br
bonds: broken C1–C2, C3–C4
barrier: 223 ± 3 kJ/mol
reaction energy: 135 ± 3 kJ/mol

reactant: C[C@@H]([C@@H]1[C@H](C)[C@@H:3](Br)[C:2]1=S)[SH:1]
product: C[C@H]1[C@H]([C@H](C)[CH2:3]Br)[C:2](=S)[S:1]1
bonds: broken S1–H4, C2–C3; formed S1–C2, C3–H4
barrier: 287 ± 3 kJ/mol
reaction energy: -70 ± 3 kJ/mol

reactant: C[C@@H]1[C@@H](Br)C(=S)[C@@H]1[C@H:2]([CH3:1])[SH:3]
product: C[C@@H]1[C@@H](Br)C(=S)[C@@H]1[CH:2]=[CH2:1].[SH2:3]
bonds: broken C1–H4, C2–S3; formed S3–H4
barrier: 293 ± 3 kJ/mol
reaction energy: 95 ± 3 kJ/mol

* * *

reactant: CCN([CH:2](C)C=[CH2:1])[N:3]=[CH2:4]
product: CCN1[C:2](C)=C[CH2:1][CH2:4][NH:3]1
bonds: broken C2–H5; formed C1–C4, N3–H5
barrier: 244 ± 3 kJ/mol
reaction energy: -81 ± 3 kJ/mol

reactant: C=[CH:1][CH:2](C)[N:3](CC)N=[CH2:4]
product: C=[C:1]=[CH:2]C.CC/[N:3]=N/[CH3:4]
bonds: broken C1–H5, C2–N3; formed C4–H5
barrier: 267 ± 3 kJ/mol
reaction energy: 112 ± 3 kJ/mol

reactant: C=[CH:1][CH:2](C)[N:3](CC)N=[CH2:4]
product: C=[C:1]=[CH:2]C.CC/[N:3]=N\[CH3:4]
bonds: broken C1–H5, C2–N3; formed C4–H5
barrier: 297 ± 3 kJ/mol
reaction energy: 150 ± 3 kJ/mol

* * *

reactant: C(/[OH:1])=[N:2]\C1CS1.O/[N:3]=[C:4]1\CCO1
product: O[NH:3][C@@:4]1([N:2](C=[O:1])[C@H]2CS2)CCO1
bonds: broken O1–H5; formed N2–C4, H5–N3
barrier: 43 ± 4 kJ/mol
reaction energy: -68 ± 4 kJ/mol

* * *

reactant: C=N[C@H](N)N(C)C[C@H:1]([OH:2])[PH2:3]
product: C=NC(N)N(C)C[CH:1]=[PH:3].[OH2:2]
bonds: broken C1–O2, P3–H4; formed O2–H4
barrier: 217 ± 3 kJ/mol
reaction energy: 62 ± 3 kJ/mol

reactant: N[C@@H:2](N=[CH2:1])[N:3](C[C@H](O)P)[CH3:4]
product: N/[CH:2]=N/[CH3:1].OC(P)C[N:3]=[CH2:4]
bonds: broken C2–N3, C4–H5; formed C1–H5
barrier: 223 ± 3 kJ/mol
reaction energy: 37 ± 3 kJ/mol

reactant: N[C@@H:2](N=[CH2:1])[N:3](C[C@H](O)P)[CH3:4]
product: N/[CH:2]=N\[CH3:1].OC(P)C[N:3]=[CH2:4]
bonds: broken C2–N3, C4–H5; formed C1–H5
barrier: 232 ± 3 kJ/mol
reaction energy: 44 ± 3 kJ/mol

reactant: C=N[C@H](N)N(C)[CH2:1][C@@H:2](P)[OH:3]
product: C=NC(N)N(C)/[CH:1]=[CH:2]/P.[OH2:3]
bonds: broken C1–H4, C2–O3; formed O3–H4
barrier: 316 ± 3 kJ/mol
reaction energy: 29 ± 3 kJ/mol

* * *

reactant: C=C=[C:1]=C(/C=N/CCC)[NH2:2]
product: C=C=[CH:1]C(/C=N/CCC)=[NH:2]
bonds: broken N2–H3; formed C1–H3
barrier: 251 ± 3 kJ/mol
reaction energy: -22 ± 3 kJ/mol

reactant: C=C=[C:1]=C(N)/C=N/[CH2:2]CC
product: C=C=[CH:1]/C(N)=C\N=[CH:2]\CC
bonds: broken C2–H3; formed C1–H3
barrier: 315 ± 3 kJ/mol
reaction energy: -34 ± 3 kJ/mol

* * *

reactant: CCC[CH:1]1C=C(N=N)[CH2:2]1
product: CCC/[CH:1]=C/C(N=N)=[CH2:2]
bonds: broken C1–C2
barrier: 146 ± 3 kJ/mol
reaction energy: -27 ± 3 kJ/mol

reactant: CCCC1CC(N=[NH:2])=[CH:1]1
product: CCC[C@H]1CC2=N[NH:2][C@@H:1]21
bonds: formed C1–N2
barrier: 215 ± 3 kJ/mol
reaction energy: 109 ± 3 kJ/mol

reactant: CCCC1CC([N:2]=N)=[CH:1]1
product: CCC[C@H]1CC2=[N+:2]([NH-])[C@@H:1]21
bonds: formed C1–N2
barrier: 278 ± 3 kJ/mol
reaction energy: 271 ± 3 kJ/mol

reactant: CCC[CH:1]1C=C(N=[NH:2])C1
product: CCC[C:1]1=C/C(=N/[NH2:2])C1
bonds: broken C1–H3; formed N2–H3
barrier: 307 ± 3 kJ/mol
reaction energy: -29 ± 3 kJ/mol